Calculated reaction energies (gas phase, electronic energies; closed-shell steps only; from a machine-learned potential)

From COC#CC(=C=C=N)C(C)=S

| product | reaction energy (kcal/mol) | kind |
|---|---|---|
| C=[O+]C#C/C(C=C=N)=C(\C)[S-] | 25.4 ± 2.1 | [1,6] hydrogen shift |
| CC1=[S+]C(=N)C(C)=C1C#C[O-] | -51.2 ± 2.1 |  |

From CN[C@@]1(CO)C[C@H]1C

| product | reaction energy (kcal/mol) | kind |
|---|---|---|
| CCC/C(=C/O)NC | -10.4 ± 0.6 |  |